Retro-[2+2] cycloaddition, calculated barrier and reaction energy (gas phase, no zero-point energy; products apart; closed-shell steps only; machine-learned potential)

(barrier, reaction energy; kcal/mol)
C[C@H](CP)[C@@H]1COO1>>C=O.CC(C=O)CP  26.7 ± 2.1  -54.4 ± 0.6
CC[C@]1(CCl)O[C@@H](S)N1C>>C/N=C/S.CCC(=O)CCl  41.1 ± 0.7  0.3 ± 0.7
C[C@H]1CC[C@H]1CO>>C=CC.C=CCO  67.2 ± 2.0  21.2 ± 0.3
CN1CCC1(C)CCl>>C/N=C(\C)CCl.C=C  64.2 ± 2.1  15.2 ± 0.6
CC[C@]1(O)C[C@@](C)(C=N)O1>>C=C(C)C=N.CCC(=O)O  53.8 ± 0.7  -7.9 ± 0.7
CC[C@]1(O)C[C@@](C)(C=N)O1>>C=C(O)CC.CC(=O)C=N  49.1 ± 0.7  13.0 ± 0.7